Easiest reactions found, calculated (gas phase, no zero-point energy; products apart; closed-shell steps only; from a machine-learned potential)

reaction, barrier, reaction energy (kcal/mol)
CNC(OC)/C(C)=C\[SiH3]>>CN/C=C(\C)C[SiH2]OC  45 ± 1  -34 ± 1
CNC(OC)/C(C)=C\[SiH3]>>C=O.CN/C=C(\C)C[SiH3]  45 ± 1  15 ± 1
CNC(OC)/C(C)=C\[SiH3]>>C=N.CO/C=C(\C)C[SiH3]  59 ± 1  22 ± 1
CNC(OC)/C(C)=C\[SiH3]>>CO[C@@H]1N(C)[C@]1(C)C[SiH3]  68 ± 1  13 ± 1
C=c1onc/c1=C\C>>CC1CC2=C1C=NO2  49 ± 1  17 ± 1
C=c1onc/c1=C\C>>C=Cc1cnoc1C  60 ± 1  -16 ± 1
C=c1onc/c1=C\C>>C=c1o[nH+][c-]/c1=C\C  73 ± 1  35 ± 1
C=c1onc/c1=C\C>>C=C1/C(=C\N=O)C1C  85 ± 1  58 ± 2
C=c1onc/c1=C\C>>C#CC(/C=N\O)=C/C  90 ± 1  32 ± 1
C=c1onc/c1=C\C>>C=CC1=CNOC1=C  100 ± 1  14 ± 1
CCOC(Cl)(Cl)Br>>C=C.Cl.O=C(Cl)Br  53 ± 1  13 ± 1
CCOC(Cl)(Cl)Br>>CCBr.O=C(Cl)Cl  56 ± 1  -9 ± 1
CCOC(Cl)(Cl)Br>>C=C.OC(Cl)(Cl)Br  61 ± 1  20 ± 1
CCOC(Cl)(Cl)Br>>CCCl.O=C(Cl)Br  61 ± 1  -8 ± 1
OC12N=S1O2>>O=C(O)N=S  23 ± 2  -11 ± 2
OC12N=S1O2>>[O-]S[N+]#CO  39 ± 1  20 ± 1
OC12N=S1O2>>[O-]C12N[S+]1O2  53 ± 1  -11 ± 1
O=C[C@@]1(O)O[C@@H]1O>>O=CC(O)(O)C=O  37 ± 1  -13 ± 1
O=C[C@@]1(O)O[C@@H]1O>>O=CC(O)C(=O)O  39 ± 1  -33 ± 1
O=C[C@@]1(O)O[C@@H]1O>>O=CC(=O)C(O)O  42 ± 1  -12 ± 1
O=C[C@@]1(O)O[C@@H]1O>>O=CO/C(O)=C/O  46 ± 1  -14 ± 1
CSCC(Br)=C=N>>C=C(Br)C#N.CS  38 ± 1  -1 ± 1
CSCC(Br)=C=N>>C=C(Br)C=N.C=S  43 ± 1  16 ± 1
CSCC(Br)=C=N>>C=C(Br)C(=N)SC  44 ± 1  -16 ± 1
CNOCC(C)OC#CN>>C=CCONC.NC=C=O  35 ± 1  -8 ± 1
CNOCC(C)OC#CN>>C=N.CC(CO)OC#CN  60 ± 1  -19 ± 1
CNOCC(C)OC#CN>>CC(C[NH+](C)[O-])OC#CN  76 ± 1  9 ± 1
C=C(C#CNO)C(C)CC>>C/C=C(\C)C#CNO.C=C  57 ± 1  25 ± 1
C=C(C#CNO)C(C)CC>>CCC(C)C(C)=C=C=NO  59 ± 1  -8 ± 1